[1,3] hydrogen shift: 15 computed examples (gas phase, no zero-point energy; closed-shell steps only)

reaction energy, barrier in kJ/mol
- CC(C)C([O-])C(=O)CBr → C[C-](C)C(O)C(=O)CBr: +132 ± 3, 180 ± 3
- NC(=C=C=O)CCl → N=C(C=C=O)CCl: -25 ± 2, 181 ± 2
- CC(F)=C=C(N)CCl → C/C(F)=C/C(=N)CCl: -81 ± 2, 185 ± 2
- CC/C(N)=N\OC=O → CCC(=N)NOC=O: +34 ± 2, 211 ± 2
- CC(=O)C([O-])CO → CC(=O)C(O)[CH-]O: +153 ± 1, 214 ± 1
- O=C(CCO)[C@@H]([O-])[C@@H]1CO1 → O=C(CCO)C(O)[C-]1CO1: +144 ± 2, 214 ± 2
- CNC1=CCSC(CCl)N1 → C/N=C1/CCSC(CCl)N1: -26 ± 3, 224 ± 3
- NCC1CCCSC1=S → NCC1=C(S)SCCC1: +17 ± 3, 238 ± 3
- COCC(=O)C[O-] → COC/C(O)=C\[O-]: -16 ± 1, 252 ± 1
- N=CCC1(Cl)SS1 → N/C=C/C1(Cl)SS1: -1 ± 2, 268 ± 2
- CC(=O)C([O-])C(C)(C)C → C=C(O)C([O-])C(C)(C)C: +79 ± 2, 281 ± 2
- CC(=O)C([O-])C(F)(F)F → C/C(O)=C(\[O-])C(F)(F)F: +24 ± 3, 283 ± 3
- COCCC(=O)C[O-] → COC/C=C(\O)C[O-]: +67 ± 1, 294 ± 1
- C=CC(C)=C=NC → C=C/C(C)=C\N=C: -34 ± 2, 318 ± 2
- CON1COC(=O)C1 → CON1C=C(O)OC1: +102 ± 2, 361 ± 2